Lowest calculated barriers found (gas phase, electronic energies; products apart; closed-shell steps only; machine-learned potential, ±0.6 kcal/mol)

{
 "reactant": "C=C1CC2=C1CCCN2",
 "reactions_kcal_mol": [
  {
   "product": "C=C.C=C1CC(=N)C1=C",
   "barrier": 60,
   "reaction_energy": 36,
   "type": "retro-[4+2] cycloaddition"
  }
 ]
}